Calculated reaction path (gas phase, no zero-point energy; ±2 kJ/mol)

O=C/C=C/C(O)c1ccccc1 → O=C/C=C/C=O.c1ccccc1

Reactant (Å):
C 1.2 -0.1 -0.7
O 1.8 0.8 -1.6
C 1.6 0.3 0.7
C 2.2 -0.5 1.6
C 2.6 -0.1 2.9
O 2.5 1.1 3.3
C -0.3 -0.1 -0.7
C -1.0 1.1 -0.7
C -2.4 1.1 -0.7
C -3.1 -0.1 -0.9
C -2.4 -1.3 -0.9
C -1.0 -1.3 -0.9
H 1.5 -1.1 -0.9
H 1.4 0.7 -2.4
H 1.5 1.3 1.0
H 2.3 -1.6 1.3
H 3.0 -0.8 3.6
H -0.5 2.1 -0.6
H -2.9 2.1 -0.7
H -4.2 -0.0 -0.9
H -3.0 -2.2 -1.0
H -0.5 -2.2 -0.9

Transition state (Å), 367 kJ/mol above it:
C 1.6 -0.1 -0.7
O 2.1 0.7 -1.6
C 1.7 0.3 0.7
C 2.0 -0.5 1.7
C 2.3 -0.1 3.1
O 2.0 1.1 3.5
C -0.2 -0.0 -1.1
C -0.9 1.2 -0.9
C -2.3 1.2 -0.8
C -3.0 -0.0 -0.9
C -2.3 -1.2 -1.1
C -1.0 -1.2 -1.2
H 1.7 -1.2 -0.8
H 0.8 0.3 -1.8
H 1.5 1.4 1.0
H 2.2 -1.6 1.5
H 2.7 -0.8 3.8
H -0.3 2.1 -0.8
H -2.8 2.1 -0.6
H -4.1 -0.0 -0.8
H -2.9 -2.1 -1.2
H -0.4 -2.2 -1.4

Product (Å), at 36 kJ/mol:
C 2.5 -0.5 -0.5
O 3.2 0.2 -1.2
C 1.8 0.1 0.7
C 1.0 -0.7 1.4
C 0.3 -0.2 2.6
O 0.3 1.0 3.0
C -0.3 0.4 -2.0
C -0.6 1.4 -1.1
C -1.5 1.3 -0.1
C -2.0 -0.0 0.2
C -1.7 -1.1 -0.7
C -0.8 -0.9 -1.7
H 2.4 -1.5 -0.7
H 0.4 0.5 -2.8
H 1.9 1.1 0.9
H 0.9 -1.7 1.2
H -0.3 -0.9 3.2
H -0.2 2.4 -1.3
H -1.8 2.1 0.6
H -2.7 -0.2 1.0
H -2.1 -2.1 -0.5
H -0.6 -1.7 -2.4

Changing bonds at start, saddle and product (Å; atoms numbered as listed): C1–C7 1.51, 1.85, 3.29; O2–H14 0.96, 1.42, 3.26; C7–H14 2.51, 1.28, 1.08


C/C=C1/CC(=O)O1 → C=C=CC.O=C=O (retro-[2+2] cycloaddition)

Reactant (Å):
C -1.1 -1.9 0.5
C -0.2 -0.7 0.9
C 0.1 0.2 0.0
C 1.0 1.5 -0.0
C 0.4 1.6 -1.4
O 0.5 2.3 -2.4
O -0.3 0.4 -1.3
H -1.5 -1.7 -0.5
H -0.6 -2.8 0.6
H -1.9 -1.9 1.2
H 0.3 -0.7 1.8
H 0.7 2.3 0.6
H 2.1 1.4 -0.0

Transition state (Å), 204 kJ/mol above it:
C 1.0 1.3 -1.3
C 0.2 1.2 -0.0
C -0.3 0.2 0.6
C -1.0 -0.7 1.3
C -0.4 -2.0 0.3
O -0.7 -3.1 0.6
O 0.3 -1.5 -0.6
H 1.2 0.3 -1.7
H 0.5 1.9 -2.0
H 2.0 1.8 -1.0
H -0.1 2.1 0.5
H -0.6 -0.9 2.3
H -2.1 -0.8 1.3

Product (Å), at -10 kJ/mol:
C 0.9 1.4 -1.0
C 0.0 1.6 0.2
C -0.5 0.5 0.9
C -1.1 -0.5 1.5
C 0.0 -2.8 -0.5
O -0.5 -3.5 0.3
O 0.6 -2.2 -1.3
H 1.0 0.4 -1.3
H 0.4 2.0 -1.8
H 1.9 1.9 -0.8
H -0.1 2.6 0.6
H -0.5 -1.0 2.3
H -2.0 -0.8 1.2

Changing bonds at start, saddle and product (Å; atoms numbered as listed): C3–O7 1.41, 2.14, 3.65; C4–C5 1.52, 1.78, 3.28


N#CCC(O)/C=C/C=O → C=C=N.O=C/C=C/C=O

Reactant (Å):
C 0.6 0.4 -0.5
O -0.4 1.1 -1.2
C 0.1 -0.9 -0.0
C -1.1 -1.4 -0.3
C -1.6 -2.7 0.2
O -0.9 -3.4 0.8
C 1.0 1.3 0.8
C 1.5 2.6 0.4
N 1.8 3.6 -0.1
H 1.5 0.3 -1.0
H -0.0 1.9 -1.5
H 0.7 -1.5 0.6
H -1.8 -0.8 -0.9
H -2.6 -3.0 -0.1
H 1.7 0.8 1.4
H 0.1 1.4 1.4

Transition state (Å), 210 kJ/mol above it:
C 0.8 -0.0 -1.0
O 0.3 0.9 -1.7
C -0.1 -0.9 -0.2
C -1.4 -0.9 -0.2
C -2.2 -1.9 0.5
O -1.7 -2.7 1.3
C 1.7 0.9 0.9
C 1.2 2.1 0.4
N 0.7 2.9 -0.3
H 1.8 -0.3 -1.2
H 0.4 2.1 -1.2
H 0.4 -1.7 0.3
H -1.9 -0.1 -0.8
H -3.3 -1.8 0.4
H 2.7 0.7 0.9
H 1.1 0.5 1.7

Product (Å), at 152 kJ/mol:
C 0.8 -0.3 -1.5
O 0.4 0.6 -2.2
C -0.0 -1.1 -0.6
C -1.3 -0.8 -0.4
C -2.2 -1.6 0.5
O -1.8 -2.4 1.3
C 1.8 1.1 1.4
C 1.0 1.8 0.7
N 0.3 2.6 0.0
H 1.9 -0.7 -1.6
H 0.1 2.3 -0.9
H 0.4 -1.9 0.0
H -1.8 -0.0 -1.0
H -3.3 -1.3 0.5
H 2.8 1.2 1.4
H 1.3 0.3 2.0

Changing bonds at start, saddle and product (Å; atoms numbered as listed): C1–C7 1.54, 2.28, 3.36; O2–H11 0.96, 1.31, 2.13; N9–H11 2.89, 1.20, 1.02